[R]C=CC=O (ring closure (ring of 4)): calculated barriers for 12 substituents R (electronic energies, gas phase; closed-shell steps only; lowest routes found; ±0.02 eV)

R = hydroxy: O=C/C=C/O → OC1C=CO1

barrier relative to R = H, reaction energy (eV)
- hydroxy  -0.66  +1.14
- methoxy  -0.63  +1.21
- trifluoromethoxy  -0.50  +1.08
- methylthio  -0.42  +1.31
- isopropyl  -0.18  +1.13
- propynyl  -0.14  +1.40
- cyanomethyl  -0.13  +1.09
- trimethylsilyl  -0.04  +1.22
- difluoromethyl  -0.02  +1.09
- dihydroxyboryl  -0.01  +1.10
- H  0.00  +1.22
- trifluoromethyl  +0.04  +1.12
(R = H: 2.41 eV)